Isomers by computed energy, kcal/mol (gas phase, no zero-point energy; best shapes found; ±0.6 kcal/mol)

isomer,energy
CC(=O)C(C)(C)CC(N)=O,0.0
CC1(C)CC(=N)OC1(C)O,8.9
C=C(O)C(C)(C)CC(N)=O,11.7
CC(=O)C(C)(C)CC(=N)O,12.2
CC(O)(O)C(C)(C)CC#N,13.2
CC1(C)C=C(N)OC1(C)O,20.4
C=C(O)C(C)(C)CC(=N)O,24.6

isomer,energy
C/C(O)=C(\C#N)CF,0.0
NC1=C(CF)C(=O)C1,9.3
CC(=N)C(=C=O)CF,12.0
N=C1CC(O)=C1CF,22.9

isomer,energy
C=CC(=O)C(=C)Br,0.0
C#CC(O)(Br)C=C,27.8
C=CC1=C(Br)C1O,36.8
C=CC1(O)C=C1Br,40.6
C=C/C(O)=C/[C]Br,43.1
C=C/C(O)=C\[C]Br,52.1

isomer,energy
NC/C=C\ON=O,0.0
NC/C=C\[N+](=O)[O-],0.8
[O-]/[N+](O)=C/C1CN1,22.8
NCC=C=[N+]([O-])O,37.2

isomer,energy
NC1=NOC2C=C2C1,0.0
N/C(C=C1C=C1)=N/O,0.9
N=C1CC2=CC2ON1,6.1
NC1(N=O)CC12C=C2,33.4
N[C@]1(N=O)CC2=C[C@H]21,56.2
N[C@]1(N=O)CC2=C[C@@H]21,56.3

isomer,energy
C=C[Si](C)(Br)CN,0.0
C=C(Br)C[SiH](C)N,10.8
C=C(Br)[SiH](C)CN,36.9

isomer,energy
C/C(=C\C#N)CCC[SiH](C)Cl,0.0
C[Si@H]1[C@@H](Cl)CC[C@@]1(C)CC#N,22.3
C[SiH2][C@]1(Cl)CC[C@H](C)[C@H]1C#N,27.4
C[SiH2]C(Cl)CC/C(C)=C/C#N,40.4
C=C(C=C=N)CCC(Cl)[SiH2]C,67.2
C=C(CC[C@H](Cl)[SiH2]C)[C@@H]1C=N1,87.7

isomer,energy
C=C=C(Cl)PC=C,0.0
ClC1=C2CC2CP1,3.8
ClC#CCC1CP1,4.5
PC/C=C/C#CCl,5.7

isomer,energy
C=NC(=C)/N=C(N)\N=C(\C)N,0.0
C=C1N=C(N)N(C(=C)N)N1C,17.1
C=C1[N-]C(=N)N(C(C)=[NH2+])N1C,21.8

isomer,energy
C[C@H]1C[C@H](OCCO)[C@@H](N)O1,0.0
C[C@H](O)C[C@@H](C=N)OCCO,8.0
C[C@H]1C[C@H](OCCO)CNO1,33.7
C=CCC(CNO)OCCO,47.6